[1,2] hydrogen shift, calculated barrier and reaction energy (gas phase, no zero-point energy; closed-shell steps only)

(barrier, reaction energy; kcal/mol)
CCC(C)C1=CNN1>>CC[C@@H](C)[C@H]1C=[NH+][N-]1  44.4 ± 0.6  17.6 ± 0.6
CCC(C)C1=CNN1>>CCC(C)C1=[NH+][N-]C1  45.5 ± 0.6  17.9 ± 0.6
CC/C(=N\C)C(C)Cl>>[CH2-]/[NH+]=C(\CC)C(C)Cl  69.5 ± 0.6  29.0 ± 0.6
C#CN(C)N=C>>[CH]NN(C)C#C  81.8 ± 0.4  43.3 ± 0.4
CCC1=CN(C)[C@@H](OC)[C@@H]1O>>CCC1=[C-][NH+](C)C(OC)C1O  84.0 ± 0.8  52.2 ± 0.8
NCc1cc(-c2cccs2)on1>>NCc1cc(C2=[SH]#CC=C2)on1  89.3 ± 0.8  82.3 ± 0.8